Loss of formaldehyde: 6 computed examples (gas phase, electronic energies; products apart; closed-shell steps only; ±2 kJ/mol)

reaction energy, barrier in kJ/mol
O=NOC[N+](=O)[O-] | C=O.O=NON=O | 70 | 119
CC(=O)C(N)CCO | C=O.CC(=O)C(C)N | 89 | 406
CC(=O)OCON=O | C=O.CC(=O)ON=O | 95 | 120
CCP(CC)OC | C=O.CCPCC | 128 | 351
CO/C(Br)=C(/C)SCO | C=O.COC(Br)C(C)=S | 71 | 165
N#CCCON=O | C=O.N#CCN=O | 88 | 251